Calculated reactions, lowest barriers found (gas phase, no zero-point energy; reactants and products apart; ±0.7 kcal/mol)

Reactions of CN1CC(N)(NN)O1

| product | reaction energy (kcal/mol) | barrier (kcal/mol) | kind |
|---|---|---|---|
| CN(O)CC(=N)NN | -12.4 | 27.2 |  |
| CN(O)C/C(N)=N/N | -16.7 | 29.0 |  |
| C=NC.NNC(N)=O | -45.9 | 39.7 | retro-[2+2] cycloaddition |

Reactions of CC[SiH](O)N=C=C(O)O

| product | reaction energy (kcal/mol) | barrier (kcal/mol) | kind |
|---|---|---|---|
| CC[SiH](O)/N=C/C(=O)O | -38.6 | 37.0 | [1,3] hydrogen shift |

Reactions of C#CCCC(=O)OC.NO

| product | reaction energy (kcal/mol) | barrier (kcal/mol) | kind |
|---|---|---|---|
| C#CCCC(=O)NO.CO | +2.5 | 37.5 |  |
| C#CCCC(O)(OC)ON | +1.3 | 40.1 | addition |
| C=C(CCC(=O)OC)ON | -32.0 | 50.7 | addition |
| C#CCC.COC(=O)NO | -2.9 | 80.9 |  |